Addition: 15 computed examples (gas phase, electronic energies; relative to separate molecules; closed-shell steps only)

reaction energy, barrier in kJ/mol
- N=CCCO.NO → NOC(N)CCO: -80 ± 2, 185 ± 2
- CC=N.[N-]=[N+]=N → CCNN=[N+]=[N-]: 47 ± 2, 180 ± 2
- C=CC(=C)OC.CC(=N)[SiH3] → C=C(OC)C(C)[SiH2]C(C)=N: -125 ± 3, 244 ± 3
- C1=CCC=C1.C=CCC=N → CC(CC=N)C1C=CC=C1: -104 ± 3, 135 ± 3
- N=CCCC(=O)O.Oc1ccccc1 → O=C(O)CC/C=N/[C@@H]1C=C[C@@H](O)C=C1: 88 ± 4, 283 ± 4
- N=CCCO.[SiH4] → OCCCN[SiH3]: -140 ± 2, 209 ± 2
- CSCC=N.F → CSCC(N)F: -70 ± 2, 124 ± 2
- CC=N.[SiH4] → CCN[SiH3]: -148 ± 1, 189 ± 1
- C=CO.CC=N → C=COC(C)N: -71 ± 2, 113 ± 2
- C=P.CC(=N)OC(F)(F)F → C=C(NCP)OC(F)(F)F: -29 ± 3, 131 ± 3
- C#N.C=CCC=N → N=C/C=C/CC=N: -54 ± 2, 138 ± 2
- BO.N=CCc1ccc(N)cc1 → N=CCC1=CC(BO)C(N)=CC1: -8 ± 4, 177 ± 4
- CC(=N)c1ccccc1.Cl → CC(=N)C1=CC(Cl)CC=C1: 66 ± 3, 213 ± 3
- C=C(C)C(C)=N.O=CO → C=C(C)C(C)(N)OC=O: -43 ± 3, 22 ± 3
- C#[N+][O-].CSC(C)=N → CS/C(C)=[NH+]/C=N/[O-]: 18 ± 2, 157 ± 2